Computed reactions, easiest found (gas phase, no zero-point energy; products apart; closed-shell steps only; machine-learned potential)

Reactions of CS[C@H](C)[C@@H](N)CF
1. C=C(N)C(C)SC.F; energy change 4.7 ± 0.6 kcal/mol, barrier 62.9 ± 0.6 kcal/mol
2. CS[C-](C)C([NH3+])CF; energy change 62.4 ± 0.6 kcal/mol, barrier 69.8 ± 0.6 kcal/mol
3. CS/C(C)=C\CF.N; energy change 13.3 ± 0.6 kcal/mol, barrier 70.5 ± 0.6 kcal/mol
4. CS[C@H](C)[C@@H]([NH3+])[CH-]F; energy change 68.1 ± 0.6 kcal/mol, barrier 72.6 ± 0.6 kcal/mol
5. C=CC(N)CF.CS; energy change 23.1 ± 0.6 kcal/mol, barrier 76.6 ± 0.6 kcal/mol
6. CN[C@@H](CF)[C@@H](C)S; energy change 6.1 ± 0.6 kcal/mol, barrier 78.7 ± 0.6 kcal/mol

* * *

Reactions of C=C1CN(C)OC1Br
1. CN1C[C@]2(Br)C[C@@H]2O1; energy change 13.2 ± 0.6 kcal/mol, barrier 44.0 ± 0.6 kcal/mol
2. C=NCC(=C)C(O)Br; energy change -28.5 ± 0.6 kcal/mol, barrier 55.0 ± 0.6 kcal/mol
3. C=NOC(Br)C(=C)C; energy change 2.8 ± 0.6 kcal/mol, barrier 57.0 ± 0.6 kcal/mol
4. C=C1C[NH+](C)O[C-]1Br; energy change 61.7 ± 0.6 kcal/mol, barrier 68.2 ± 0.6 kcal/mol

* * *

Reactions of CSC(=S)C(C)CN
1. C/C=C(\S)SC.C=N; energy change 32.5 ± 0.6 kcal/mol, barrier 41.3 ± 0.6 kcal/mol
2. CC1CNC1=S.CS; energy change 19.6 ± 0.6 kcal/mol, barrier 58.0 ± 0.6 kcal/mol
3. CS/C(S)=C(\C)CN; energy change 10.1 ± 0.6 kcal/mol, barrier 63.5 ± 0.6 kcal/mol
4. C=S.CC(C=S)CN; energy change 38.5 ± 0.6 kcal/mol, barrier 75.9 ± 2.1 kcal/mol
5. CCC(N)S[C]SC; energy change 32.8 ± 0.6 kcal/mol, barrier 95.5 ± 0.6 kcal/mol
6. C=N.CCC(=S)SC; energy change 21.4 ± 0.6 kcal/mol, barrier 97.2 ± 0.6 kcal/mol